Computed reactions and their energies (electronic energies, gas phase; products apart; ±0.02 eV)

CCS/C(C)=C(\F)Cl
- C=C.CC(=S)C(F)Cl: energy change +0.93 eV  (loss of ethylene)
- C/C(S)=C(/F)Cl.C=C: energy change +1.08 eV  (loss of ethylene)
- C/C=C(/F)Cl.CC=S: energy change +0.91 eV
- CC1=C(Cl)CCS1.F: energy change -0.55 eV  (loss of hydrogen fluoride)

* * *

CC1=C(N)C(Cl)CN1
- CC1(Cl)NCC=C1N: energy change -0.18 eV  ([1,3] shift of a group)
- CC1=[NH+][CH-][C@@H](Cl)[C@H]1N: energy change +1.28 eV  (hydrogen shift)